Easiest reactions found, calculated (electronic energies, gas phase; relative to separate molecules; products apart, ions in contact; closed-shell steps only)

Reactant: C#CCN(C)C(=O)CC
Product: C=C=CO/C(CC)=N/C
Barrier: 211 ± 3 kJ/mol
Reaction energy: 78 ± 3 kJ/mol

Reactant: C#CCN(C)C(=O)CC
Product: C=C=C.C=NC(=O)CC
Barrier: 241 ± 3 kJ/mol
Reaction energy: 97 ± 3 kJ/mol

Reactant: C#CCN(C)C(=O)CC
Product: C=C=CO/C(CC)=N\C
Barrier: 246 ± 3 kJ/mol
Reaction energy: 92 ± 3 kJ/mol

Reactant: C#CCN(C)C(=O)CC
Product: C#CCN(C)/C(O)=C/C
Barrier: 288 ± 3 kJ/mol
Reaction energy: 98 ± 3 kJ/mol

Reactant: C#CCN(C)C(=O)CC
Product: C#CCN=C.CCC=O
Barrier: 372 ± 3 kJ/mol
Reaction energy: 154 ± 3 kJ/mol

Reactant: C#CCN(C)C(=O)CC
Product: C/C=C1/OCC=CN1C
Barrier: 439 ± 3 kJ/mol
Reaction energy: 3 ± 3 kJ/mol

* * *

Reactant: C=C(CCC)C(=C)OC
Product: CCC[C@]12C[C@@]1(OC)C2
Barrier: 318 ± 2 kJ/mol
Reaction energy: 140 ± 2 kJ/mol

Reactant: C=C(CCC)C(=C)OC
Product: C=C(OC)C1CCCC1
Barrier: 440 ± 2 kJ/mol
Reaction energy: -53 ± 2 kJ/mol

* * *

Reactant: COCCS(=O)(=O)Cl.CS
Product: COCCS(=O)(O)(Cl)SC
Barrier: 179 ± 3 kJ/mol
Reaction energy: 140 ± 3 kJ/mol

* * *

Reactant: CSC(C)(C)S
Product: CC(C)=S.CS
Barrier: 168 ± 2 kJ/mol
Reaction energy: 79 ± 2 kJ/mol

Reactant: CSC(C)(C)S
Product: C=C(C)SC.S
Barrier: 241 ± 2 kJ/mol
Reaction energy: 81 ± 2 kJ/mol

Reactant: CSC(C)(C)S
Product: C.CSC(C)=S
Barrier: 353 ± 9 kJ/mol
Reaction energy: 35 ± 2 kJ/mol

Reactant: CSC(C)(C)S
Product: CSC(C)CS
Barrier: 375 ± 2 kJ/mol
Reaction energy: 8 ± 2 kJ/mol

* * *

Reactant: Cc1ccc(CN(C)C(=O)CCCl)cc1
Product: C=C1C=CC(C)=CC1O/C(CCCl)=N/C
Barrier: 296 ± 4 kJ/mol
Reaction energy: 198 ± 4 kJ/mol

* * *

Reactant: C=[O+][O-].O=S(=O)(Cl)Cc1ccncc1
Product: O=S(=O)(Cl)CC1=CC=N[C@@H]2OOC[C@H]12
Barrier: 33 ± 4 kJ/mol
Reaction energy: -144 ± 4 kJ/mol

Reactant: C=[O+][O-].O=S(=O)(Cl)Cc1ccncc1
Product: O=S(Cl)(=Cc1ccncc1)OCOO
Barrier: 42 ± 4 kJ/mol
Reaction energy: -30 ± 4 kJ/mol

Reactant: C=[O+][O-].O=S(=O)(Cl)Cc1ccncc1
Product: C=O.O=S1(Cl)(Cc2ccncc2)OO1
Barrier: 117 ± 4 kJ/mol
Reaction energy: 24 ± 4 kJ/mol

* * *

Reactant: CN(C)C(=O)Cc1cccs1
Product: CN(C)/C(O)=C\c1cccs1
Barrier: 242 ± 3 kJ/mol
Reaction energy: 94 ± 3 kJ/mol

Reactant: CN(C)C(=O)Cc1cccs1
Product: C=NC.O=CCc1cccs1
Barrier: 376 ± 3 kJ/mol
Reaction energy: 160 ± 3 kJ/mol

Reactant: CN(C)C(=O)Cc1cccs1
Product: CN(C)C(=O)C=C=C/C=C\S
Barrier: 401 ± 3 kJ/mol
Reaction energy: 201 ± 3 kJ/mol

* * *

Reactant: BC.CP(C)CS(=O)(=O)Cl
Product: CBO[SH](=O)(Cl)CP(C)C
Barrier: 79 ± 3 kJ/mol
Reaction energy: 25 ± 3 kJ/mol

Reactant: BC.CP(C)CS(=O)(=O)Cl
Product: CBCP(C)CS(=O)(=O)Cl.[H][H]
Barrier: 107 ± 3 kJ/mol
Reaction energy: 0 ± 3 kJ/mol

Reactant: BC.CP(C)CS(=O)(=O)Cl
Product: CBO.CP(C)CS(=O)Cl
Barrier: 194 ± 3 kJ/mol
Reaction energy: -188 ± 3 kJ/mol

* * *

Reactant: CN.COc1ccc(CS(=O)(=O)Cl)cc1
Product: CN=S(=O)(O)Cc1ccc(OC)cc1.Cl
Barrier: 221 ± 4 kJ/mol
Reaction energy: 75 ± 4 kJ/mol

Reactant: CN.COc1ccc(CS(=O)(=O)Cl)cc1
Product: CNC1CC(OC)=CC=C1CS(=O)(=O)Cl
Barrier: 244 ± 4 kJ/mol
Reaction energy: 49 ± 4 kJ/mol

* * *

Reactant: BO.Nc1ccc(CS(=O)(=O)Cl)cc1
Product: BOS(=O)(O)(Cl)Cc1ccc(N)cc1
Barrier: 170 ± 4 kJ/mol
Reaction energy: 148 ± 4 kJ/mol

* * *

Reactant: CCO.O=CCS(=O)(=O)Cl
Product: CCOC(O)CS(=O)(=O)Cl
Barrier: 124 ± 3 kJ/mol
Reaction energy: -68 ± 3 kJ/mol

Reactant: CCO.O=CCS(=O)(=O)Cl
Product: CCOS(=O)(O)(Cl)CC=O
Barrier: 170 ± 3 kJ/mol
Reaction energy: 123 ± 3 kJ/mol

Reactant: CCO.O=CCS(=O)(=O)Cl
Product: CCOS(=O)(=O)CC=O.Cl
Barrier: 173 ± 3 kJ/mol
Reaction energy: -48 ± 3 kJ/mol

Reactant: CCO.O=CCS(=O)(=O)Cl
Product: CC[O+]=S(=O)(O)CC=O.[Cl-]
Barrier: 200 ± 3 kJ/mol
Reaction energy: 119 ± 3 kJ/mol

* * *

Reactant: C[C@@H]1C[C@@](N)(O)[C@@H](Cl)C[C@H]1F
Product: C[C@@H]1CC(=O)[C@@H](Cl)C[C@H]1F.N
Barrier: 178 ± 3 kJ/mol
Reaction energy: 65 ± 3 kJ/mol

Reactant: C[C@@H]1C[C@@](N)(O)[C@@H](Cl)C[C@H]1F
Product: C[C@H](CC(=N)O)[C@H](F)CCCl
Barrier: 391 ± 3 kJ/mol
Reaction energy: 54 ± 3 kJ/mol